Lowest calculated barriers found (gas phase, no zero-point energy; relative to separate molecules; products apart, ions in contact)

Reactions of CSC(C)/C(=C\N)CCN

| product | reaction energy (kcal/mol) | barrier (kcal/mol) | kind |
|---|---|---|---|
| C/C=C(\C=N)CCN.CS | 19.8 ± 0.7 | 40.9 ± 0.7 | loss of methanethiol |
| C=C(CN)C(C)SC.C=N | 26.3 ± 0.7 | 55.8 ± 0.7 |  |
| CS[C@@H](C)[C@H]1CCN[C@@H]1N | -8.6 ± 0.7 | 69.3 ± 0.8 |  |
| CS[C@@H](C)[C@H](C=N)CCN | 0.7 ± 0.7 | 71.8 ± 0.7 | [1,3] hydrogen shift |
| CS[C@@H](C)[C@@H](C=N)CCN | 0.2 ± 0.7 | 73.0 ± 0.7 | [1,3] hydrogen shift |
| C.CS/C=C(\C=N)CCN | 14.6 ± 0.7 | 76.4 ± 0.7 | loss of methane |

---

Reactions of CCP1C(Cl)[NH+]1[BH2-]/C(C)=C(/C)S

| product | reaction energy (kcal/mol) | barrier (kcal/mol) | kind |
|---|---|---|---|
| CCPC(Cl)NB/C(C)=C(/C)S | -35.5 ± 0.9 | 37.8 ± 0.9 |  |
| CCP1C(Cl)N1B/C(C)=C(/C)S.[H][H] | 1.5 ± 0.9 | 41.4 ± 0.9 | loss of hydrogen |
| CC/P(=C/Cl)=[NH+]/[BH2-]/C(C)=C(/C)S | 15.4 ± 0.9 | 43.3 ± 2.2 | ring opening |
| CCP1C(Cl)[NH+]1[BH2-]C(C)C(C)=S | -8.0 ± 0.9 | 55.2 ± 0.9 | [1,3] hydrogen shift |
| CCP1=C[N+]=1[BH2-]/C(C)=C(/C)S.Cl | 22.6 ± 0.9 | 65.0 ± 0.9 | loss of hydrogen chloride |
| C.CCP1C(Cl)[NH+]1[BH2-]C(C)=C=S | 16.4 ± 0.9 | 97.6 ± 0.9 | loss of methane |

---

Reactions of CC(=O)C(C)(C)OP

| product | reaction energy (kcal/mol) | barrier (kcal/mol) | kind |
|---|---|---|---|
| CC(C)=C(C)O.O=P | 24.5 ± 0.6 | 43.8 ± 0.6 |  |
| CC1OPOC1(C)C | -24.1 ± 0.6 | 56.4 ± 0.7 |  |
| C[C@@]1(OP)C[C@@]1(C)O | 22.0 ± 0.6 | 81.1 ± 2.1 |  |

---

Reactions of CC1OBSS1.COCC(C)Cl

| product | reaction energy (kcal/mol) | barrier (kcal/mol) | kind |
|---|---|---|---|
| CC(Cl)C[O+](C)[BH-]1OC(C)SS1 | -4.9 ± 0.8 | -3.2 ± 0.8 | addition |
| C=CCOC.CC(OBCl)SS | 12.1 ± 0.8 | 49.6 ± 0.8 |  |
| COC[C@@H](Cl)C[C@@H](C)OBSS | -4.2 ± 0.8 | 79.3 ± 0.8 |  |

---

Reactions of NC(S)(S)O[SiH2]O

| product | reaction energy (kcal/mol) | barrier (kcal/mol) | kind |
|---|---|---|---|
| [NH2+]=C(S)O[SiH2]O.[SH-] | 20.2 ± 0.5 | 20.5 ± 0.5 | dissociation |
| [NH3+]C([S-])(S)O[SiH2]O | 10.4 ± 0.5 | 29.9 ± 0.5 | [1,3] hydrogen shift |
| NC(=S)O[SiH2]O.S | -11.3 ± 0.5 | 34.1 ± 0.5 | loss of hydrogen sulfide |
| NC(=S)S.O[SiH2]O | -6.2 ± 0.5 | 34.5 ± 0.5 |  |
| N=C(S)S.O[SiH2]O | 5.7 ± 0.5 | 43.9 ± 0.5 |  |

---

Reactions of C/C(=C(\Cl)CO)N(C)O

| product | reaction energy (kcal/mol) | barrier (kcal/mol) | kind |
|---|---|---|---|
| C/C(C(Cl)CO)=[N+](\C)[O-] | -7.6 ± 0.7 | 47.1 ± 0.6 |  |
| CN1[C@](C)(O)[C@]1(Cl)CO | -26.6 ± 0.6 | 50.2 ± 2.1 |  |
| CN1O[C@@]1(C)[C@H](Cl)CO | 0.8 ± 0.6 | 69.0 ± 0.6 |  |